Calculated reactions, lowest barriers found (electronic energies, gas phase; reactants and products apart; closed-shell steps only; machine-learned potential)

reactant: CC1(CS)CC/C1=C\CS
product: C=S.CC1=C(CCS)CC1
barrier: 175 ± 3 kJ/mol
reaction energy: +123 ± 3 kJ/mol

reactant: CC1(CS)CC/C1=C\CS
product: CCC(=C\CS)/C(C)=C/S
barrier: 290 ± 3 kJ/mol
reaction energy: -27 ± 3 kJ/mol

reactant: CC1(CS)CC/C1=C\CS
product: C=S.CC1CC/C1=C\CS
barrier: 327 ± 3 kJ/mol
reaction energy: +126 ± 3 kJ/mol

reactant: CC(C)C1=C=CCNC1
product: C#CC(=C)C(C)C.C=N
barrier: 158 ± 3 kJ/mol
reaction energy: +48 ± 3 kJ/mol

reactant: CC(C)C1=C=CCNC1
product: C[C@@H]1C[C@]12C=CCNC2
barrier: 168 ± 3 kJ/mol
reaction energy: -125 ± 3 kJ/mol

reactant: CC(C)C1=C=CCNC1
product: C=CC#CC(C)C.C=N
barrier: 168 ± 3 kJ/mol
reaction energy: +43 ± 3 kJ/mol

reactant: CC(C)C1=C=CCNC1
product: C=NCCC#CC(C)C
barrier: 209 ± 3 kJ/mol
reaction energy: -40 ± 3 kJ/mol

reactant: CC(C)C1=C=CCNC1
product: C=NCC=C=CC(C)C
barrier: 216 ± 3 kJ/mol
reaction energy: -31 ± 3 kJ/mol

reactant: CC(C)C1=C=CCNC1
product: C=C=C(CN=C)C(C)C
barrier: 217 ± 3 kJ/mol
reaction energy: -33 ± 3 kJ/mol

reactant: CC(C)C1=C=CCNC1
product: C#CC(CN=C)C(C)C
barrier: 217 ± 3 kJ/mol
reaction energy: -27 ± 3 kJ/mol

reactant: C=C/C(N)=C\CC(=O)CC
product: C/C=C(N)\C=C\C(=O)CC
barrier: 154 ± 3 kJ/mol
reaction energy: -15 ± 3 kJ/mol

reactant: C=C/C(N)=C\CC(=O)CC
product: CCC1=CC=C(N)C(C)O1
barrier: 245 ± 3 kJ/mol
reaction energy: -22 ± 3 kJ/mol

reactant: C=C/C(N)=C\CC(=O)CC
product: CCC(=O)C[C@@H]1C(=N)[C@H]1C
barrier: 294 ± 9 kJ/mol
reaction energy: +77 ± 3 kJ/mol

reactant: CCC(C=O)(CC)C1([SiH3])CO1
product: [CH2-]/[O+]=C(\[SiH3])C(C=O)(CC)CC
barrier: 210 ± 9 kJ/mol
reaction energy: +171 ± 3 kJ/mol

reactant: CCC(C=O)(CC)C1([SiH3])CO1
product: CCC(C=O)(CC)C([SiH3])C=O
barrier: 232 ± 9 kJ/mol
reaction energy: -94 ± 3 kJ/mol

reactant: CCC(C=O)(CC)C1([SiH3])CO1
product: C=C(O[SiH3])C(C=O)(CC)CC
barrier: 238 ± 9 kJ/mol
reaction energy: -168 ± 3 kJ/mol

reactant: CCC(C=O)(CC)C1([SiH3])CO1
product: CCC(C=O)(CC)C(=[SiH2])CO
barrier: 246 ± 3 kJ/mol
reaction energy: +31 ± 3 kJ/mol

reactant: C=C(Cl)/C(C)=C/N=C(/C)O
product: C=C(Cl)C(C)/C=N\C(C)=O
barrier: 131 ± 3 kJ/mol
reaction energy: 0 ± 3 kJ/mol

reactant: C=C(Cl)/C(C)=C/N=C(/C)O
product: CC1=C(Cl)CC1/N=C(/C)O
barrier: 153 ± 3 kJ/mol
reaction energy: +41 ± 3 kJ/mol

reactant: C=C(Cl)/C(C)=C/N=C(/C)O
product: C=C(Cl)C(=C)C/N=C(/C)O
barrier: 245 ± 3 kJ/mol
reaction energy: +30 ± 3 kJ/mol

reactant: C=C(Cl)/C(C)=C/N=C(/C)O
product: C.C=C(Cl)/C(C)=C/N=C=O
barrier: 355 ± 3 kJ/mol
reaction energy: +15 ± 3 kJ/mol

reactant: C/C(=C(\S)C(=N)N)C(C)Br
product: Br.C/C=C(/C)C(=S)C(=N)N
barrier: 154 ± 3 kJ/mol
reaction energy: +72 ± 3 kJ/mol

reactant: C/C(=C(\S)C(=N)N)C(C)Br
product: C[C@H](Br)[C@@H](C)C(=S)C(=N)N
barrier: 215 ± 3 kJ/mol
reaction energy: -7 ± 3 kJ/mol

reactant: C/C(=C(\S)C(=N)N)C(C)Br
product: C/C(=[C-]\[SH2+])C(C)Br.N#CN
barrier: 346 ± 3 kJ/mol
reaction energy: +378 ± 3 kJ/mol

reactant: C/C(=C(\S)C(=N)N)C(C)Br
product: C[C@@H](Br)[C@@]1(C)NC(=N)[C@@H]1S
barrier: 350 ± 3 kJ/mol
reaction energy: +34 ± 3 kJ/mol

reactant: C/C(=C(\S)C(=N)N)C(C)Br
product: C/C(=C\S)C(C)Br.N=C=N
barrier: 380 ± 3 kJ/mol
reaction energy: +95 ± 3 kJ/mol

reactant: O=C=C=C1N=CC2(CNC2)O1
product: C=[NH+]Cc1cnc(C#C[O-])o1
barrier: 139 ± 9 kJ/mol
reaction energy: +123 ± 9 kJ/mol

reactant: O=C=C=C1N=CC2(CNC2)O1
product: O=C=C=C=NC1CNCC1=O
barrier: 156 ± 3 kJ/mol
reaction energy: -72 ± 3 kJ/mol

reactant: O=C=C=C1N=CC2(CNC2)O1
product: O=C=C1C(=O)N1C=C1CNC1
barrier: 284 ± 9 kJ/mol
reaction energy: +180 ± 3 kJ/mol

reactant: O=C=C=C1N=CC2(CNC2)O1
product: O=C=C=C1N[C]C2(CNC2)O1
barrier: 345 ± 3 kJ/mol
reaction energy: +124 ± 3 kJ/mol

reactant: C=COCCF.FCCNCS
product: FCCNCSCCOCCF
barrier: 241 ± 4 kJ/mol
reaction energy: -67 ± 4 kJ/mol

reactant: C=COCCF.FCCNCS
product: FCCOCCC(F)CNCS
barrier: 413 ± 4 kJ/mol
reaction energy: -96 ± 4 kJ/mol